Lowest calculated barriers found (electronic energies, gas phase; machine-learned potential)

# C=C1C=CCN=C=C1Cl

| product | barrier (kcal/mol) | reaction energy (kcal/mol) |
|---|---|---|
| C=C1C=CC=N[C]C1Cl | 51.6 ± 2.1 | +9.7 ± 0.6 |
| CC1=CC=CN=C=C1Cl | 55.2 ± 0.7 | -8.2 ± 0.6 |
| C=C1C=CC=NC=C1Cl | 78.7 ± 2.1 | -28.7 ± 0.6 |

* * *

# C=C[C@H]1C(=O)C(=O)[C@H]1C#N

| product | barrier (kcal/mol) | reaction energy (kcal/mol) |
|---|---|---|
| O=C1C=C=NC/C=C/C1=O | 43.7 ± 0.7 | +29.6 ± 0.7 |
| N#C[C@H]1[C@H]2CC(=O)C(=O)[C@@H]12 | 63.1 ± 2.2 | -17.3 ± 0.7 |
| C=CC1=C(O)C(=O)C1C#N | 69.4 ± 0.7 | -6.0 ± 0.7 |